Calculated reactions, lowest barriers found (electronic energies, gas phase; products apart)

reaction, barrier, reaction energy (kcal/mol)
C[C@H](O)C(C)(C)C[C@@H]([SiH3])S -> CC(O[SiH3])C(C)(C)CCS | 46.9 ± 0.7 | -24.8 ± 0.7
C[C@H](O)C(C)(C)C[C@@H]([SiH3])S -> CC(O)C(C)(C)CC=S.[SiH4] | 74.3 ± 0.7 | 26.6 ± 0.7
C[C@H](O)C(C)(C)C[C@@H]([SiH3])S -> C=C(C)C(C)O.CC([SiH3])S | 88.8 ± 2.1 | 19.9 ± 0.7
C[C@H](O)C(C)(C)C[C@@H]([SiH3])S -> CC(C)CC([SiH3])S.CC=O | 88.9 ± 0.7 | 11.7 ± 0.7
CCC/C(N)=N/[SiH3] -> CCCC#N.N[SiH3] | 43.0 ± 0.5 | 8.7 ± 0.5
CCC/C(N)=N/[SiH3] -> CCC.N=C=N[SiH3] | 90.2 ± 0.5 | 15.1 ± 0.5
CC1=CCC[C@]1(C)[C@@H](C)C=S -> C=C1[C@H]2CC[C@]1(C)[C@@H](C)CS2 | 38.0 ± 0.8 | -13.9 ± 0.8
CC1=CCC[C@]1(C)[C@@H](C)C=S -> C=CC=S.CC1=C(C)CCC1 | 46.1 ± 0.8 | 20.2 ± 0.8
CC1=CCC[C@]1(C)[C@@H](C)C=S -> CC1=C(C)CCC1.CC=C=S | 65.2 ± 0.8 | 23.3 ± 0.8
CCCC(C)SCC=O -> C=CO.CCCC(C)=S | 46.4 ± 0.6 | 24.4 ± 0.6
CCCC(C)SCC=O -> CCCC(C)S/C=C/O | 66.4 ± 0.6 | 6.3 ± 0.6
CCCC(C)SCC=O -> C=CCCC.O=CCS | 70.6 ± 0.7 | 24.2 ± 0.6
CCCC(C)SCC=O -> CCCCC.O=CC=S | 74.4 ± 2.1 | 23.8 ± 0.6
CCCC(C)SCC=O -> CC[C@H]1[C@@H](C)SC[C@H]1O | 77.9 ± 0.6 | -11.5 ± 0.6
CCCC(C)SCC=O -> CC[C@H]1[OH+][CH-]CS[C@H]1C | 85.3 ± 0.7 | 79.9 ± 0.7